Computed reactions, easiest found (gas phase, electronic energies; reactants and products apart; ±0.5 kcal/mol)

# CC(=O)/C=C/O.O=CO

| product | barrier (kcal/mol) | reaction energy (kcal/mol) |
|---|---|---|
| CC(=O)CC(O)OC=O | 29 | -17 |
| CC(=O)/C=C/OC(O)O | 38 | 1 |
| C=C(/C=C/O)OC(O)O | 41 | 13 |
| CC(=O)C(CO)OC=O | 48 | -8 |

* * *

# C=CO.F

| product | barrier (kcal/mol) | reaction energy (kcal/mol) |
|---|---|---|
| CC(O)F | 37 | -21 |
| OCCF | 58 | -9 |
| C=CF.O | 62 | 3 |